Easiest reactions found, calculated (electronic energies, gas phase; products apart; closed-shell steps only; from a machine-learned potential)

**CC(S)C(O)=C=N**

| product | reaction energy (kcal/mol) | barrier (kcal/mol) |
|---|---|---|
| C[C@@H]1S[C@@]1(O)C=N | -19.8 ± 0.5 | 31.3 ± 0.5 |
| CC([S-])C(O)=C=[NH2+] | 31.7 ± 0.5 | 37.2 ± 0.6 |
| C/C=C(/O)C#N.S | -10.4 ± 0.5 | 43.7 ± 0.5 |
| C[C@@H]([S-])[C@H](O)C#[NH+] | 35.1 ± 0.5 | 45.4 ± 0.5 |
| C=CC(O)=C=N.S | 20.8 ± 0.5 | 59.0 ± 0.5 |
| C[C@@H](S)[C@]1(O)C=N1 | 5.6 ± 0.5 | 64.1 ± 0.5 |
| C[C@@H](S)[C@@]1(O)C=N1 | 6.0 ± 0.5 | 64.8 ± 0.5 |
| CC(S)C(=O)C#N.[H][H] | 0.5 ± 0.5 | 65.4 ± 0.5 |
| C/C(S)=C(\O)C#N.[H][H] | 3.9 ± 0.5 | 67.1 ± 0.5 |

**CC(=O)C(C)(C=O)CS**

| product | reaction energy (kcal/mol) | barrier (kcal/mol) |
|---|---|---|
| C=S.CC(=O)/C(C)=C/O | 28.6 ± 0.6 | 41.1 ± 0.6 |
| C[C@@]1(C=O)CS[C@@]1(C)O | 5.5 ± 0.6 | 47.9 ± 0.6 |
| C/C(=C\O)CS.C=C=O | 34.0 ± 0.6 | 64.0 ± 0.7 |
| C=C(O)C(C)(C=O)CS | 11.6 ± 0.6 | 71.4 ± 0.6 |

**N/C(Br)=C\C=C(\O)S**

| product | reaction energy (kcal/mol) | barrier (kcal/mol) |
|---|---|---|
| N=C(Br)C/C=C(/O)S | -3.5 ± 0.6 | 24.9 ± 0.6 |
| NC(Br)/C=C\C(O)=S | -12.1 ± 0.6 | 28.4 ± 0.6 |
| N=C(Br)/C=C\C(O)S | 0.3 ± 0.6 | 32.7 ± 0.6 |
| Br.N=C=C/C=C(/O)S | 24.9 ± 0.6 | 41.9 ± 0.6 |
| N/C(Br)=C\C=C=O.S | 15.0 ± 0.6 | 49.0 ± 0.6 |

**CC1(O)CNC1(C)C**

| product | reaction energy (kcal/mol) | barrier (kcal/mol) |
|---|---|---|
| C=N.CC(C)=C(C)O | 16.2 ± 0.6 | 66.3 ± 2.1 |
| C=C(C)C(C)(O)CN | -6.4 ± 0.6 | 69.2 ± 0.6 |
| CC1=CNC1(C)C.O | 17.1 ± 0.6 | 74.7 ± 0.6 |
| CC(=O)CNC(C)C | -12.8 ± 0.6 | 76.0 ± 0.6 |
| CNC(C)(C)C(C)=O | -12.0 ± 0.6 | 76.2 ± 0.6 |
| C.CC1(C)NCC1=O | 9.5 ± 0.6 | 87.8 ± 0.6 |

**C=C(C)/C(=N/PC(C)C)OC**

| product | reaction energy (kcal/mol) | barrier (kcal/mol) |
|---|---|---|
| C=C(C)[C]/N=P/C(C)C.CO | 41.5 ± 0.8 | 58.7 ± 0.8 |
| C.C=C(C)C(=O)/N=P/C(C)C | -0.1 ± 0.8 | 64.5 ± 0.8 |

**CC(=O)N[C@@H]1O[C@H]1C**

| product | reaction energy (kcal/mol) | barrier (kcal/mol) |
|---|---|---|
| CC(=N)OC(C)C=O | -2.8 ± 0.6 | 35.1 ± 0.6 |
| CC(=O)/N=C/C(C)O | -5.5 ± 0.6 | 41.9 ± 0.6 |
| C/C(O)=N\[C@@H]1O[C@H]1C | 10.8 ± 0.6 | 44.5 ± 0.6 |
| C=C=O.CC(O)C=N | 25.6 ± 0.6 | 60.2 ± 0.6 |
| C=C(O)N[C@@H]1O[C@H]1C | 23.0 ± 0.6 | 67.1 ± 0.6 |